Computed reactions, easiest found (gas phase, electronic energies; reactants and products apart; closed-shell steps only; from a machine-learned potential)

CC1=CCONC1
- C=CC(C)CN=O: barrier 53.6 ± 0.5 kcal/mol, energy change +15.6 ± 0.5 kcal/mol
- C/C(C=N)=C/CO: barrier 59.9 ± 2.1 kcal/mol, energy change -27.7 ± 0.5 kcal/mol
- C/C(=C/C=O)CN: barrier 60.2 ± 2.1 kcal/mol, energy change -32.7 ± 0.5 kcal/mol
- CC1(/C=C\O)CN1: barrier 76.1 ± 0.5 kcal/mol, energy change -20.0 ± 0.5 kcal/mol


Fc1ccc(C2C[O+]2[B-](F)(F)F)cc1
- FB(F)OCC(F)c1ccc(F)cc1: barrier 27.8 ± 1.0 kcal/mol, energy change -9.5 ± 1.0 kcal/mol
- FCC(OB(F)F)c1ccc(F)cc1: barrier 39.4 ± 1.0 kcal/mol, energy change -9.1 ± 1.0 kcal/mol
- C/C(=[O+]\[B-](F)(F)F)c1ccc(F)cc1: barrier 52.9 ± 1.0 kcal/mol, energy change -30.6 ± 1.0 kcal/mol


C=C(C/C(C)=C\N)C(C)S
- C/C(=C/N)C[C@]1(C)S[C@H]1C: barrier 48.0 ± 0.7 kcal/mol, energy change -5.8 ± 0.7 kcal/mol
- C=C1C[C@](C)(CN)S[C@@H]1C: barrier 55.7 ± 0.7 kcal/mol, energy change -14.3 ± 0.7 kcal/mol
- C=CC(=C)C/C(C)=C\N.S: barrier 63.4 ± 0.8 kcal/mol, energy change +20.2 ± 0.7 kcal/mol  (loss of hydrogen sulfide)
- C=C(C)C=N.C=CC(C)S: barrier 64.6 ± 0.7 kcal/mol, energy change +21.5 ± 0.7 kcal/mol
- C#CC(C)S.C=C(C)CN: barrier 78.3 ± 0.7 kcal/mol, energy change +45.1 ± 0.7 kcal/mol
- C=CC/C(C)=C\N.CC=S: barrier 81.0 ± 0.7 kcal/mol, energy change +25.9 ± 0.7 kcal/mol


C=CC1CNO1.CC1C=C1CS
- C[C@H]1/C(=C/S)[C@H]1CC[C@H]1CNO1: barrier 32.7 ± 0.9 kcal/mol, energy change -41.2 ± 0.8 kcal/mol  (addition)